Calculated relative energies of isomers, kcal/mol (gas phase, electronic energies; best shapes found; ±0.6 kcal/mol)

| isomer | energy |
|---|---|
| CC1=C2CCC=C2[SiH2]O1 | 0.0 |
| CC1=C2CC=CC2[SiH2]O1 | 4.9 |
| C[C@@]12O[SiH2][C@H]3C=C[C@@H]1[C@H]32 | 12.8 |
| C=C1O[SiH2][C@@H]2[C@H]3CC[C@]132 | 28.1 |